[1,6] hydrogen shift, calculated (electronic energies, gas phase; closed-shell steps only; from a machine-learned potential)

(barrier, reaction energy; kcal/mol)
C/C=C(\CC)N/C(Cl)=C/NS → CC[C-](CC)/[NH+]=C(Cl)\C=N\S: 59.5 ± 0.8, 18.8 ± 0.8
C/N=C(N)/C=C(/C)CS → CNC(=[NH2+])/C=C(/C)C[S-]: 9.2 ± 0.6, 8.6 ± 0.6
O=N/C(C#CCl)=C/N(O)S → O=NC(=C=CCl)/C=[N+](\[O-])S: 28.2 ± 0.7, -3.1 ± 0.7
C/C=C1\C=CN(C)CO1 → [CH2-][N+]1=CC=C(CC)OC1: 81.2 ± 2.1, 25.7 ± 0.6
C/N=C1\N=C=NNC=N1 → C=NC1=N[C]NNC=N1: 65.8 ± 0.7, 17.2 ± 0.6
CC(=C=N)SC(C)=C=NC#N → C/C(C#N)=[S+]/C(C)=C/N=C=[N-]: 33.5 ± 0.8, -15.8 ± 0.8